Calculated reaction energies (gas phase, no zero-point energy; products apart, ions in contact; machine-learned potential)

product, reaction energy (kJ/mol)

From CC1=C=CN=CO1
CC#C/C=N\C=O	-81 ± 2  (ring opening)
C#CC(C)=O.C#N	-31 ± 2  (retro-[4+2] cycloaddition)
From C=C(O)/N=C(/S)N=O
C=C([O-])/N=C(/S)[NH+]=O	+43 ± 9  ([1,5] hydrogen shift)
C=C(O)/N=C(/[S-])[NH+]=O	+56 ± 2  ([1,3] hydrogen shift)
C=C(O)NC(=S)N=O	-40 ± 2  ([1,3] hydrogen shift)
From C[C@H]1C=C[C@@]1(S)Br
Br.CC1C=CC1=S	+46 ± 2  (loss of hydrogen bromide)
C/C=C/C=C(/S)Br	-45 ± 2  (ring opening)
CC1C=CC1=[SH+].[Br-]	+143 ± 3  (dissociation)
C[C@@H]1C(S)=C[C@@H]1Br	-24 ± 2  ([1,3] shift of a group)
C[C@H]1C[C@@H]2S[C@]12Br	-17 ± 2
C[C@@H]1C(Br)=C[C@H]1S	-10 ± 2  ([1,3] shift of a group)
CC/C=C\C(=S)Br	-51 ± 2
CC1=CC=C1Br.S	+218 ± 2  (loss of hydrogen sulfide)